Calculated reactions, lowest barriers found (electronic energies, gas phase; closed-shell steps only; machine-learned potential, ±0.9 kcal/mol)

**C=C(C)CC(=O)N(C)CC(F)(F)F**

| product | barrier (kcal/mol) | reaction energy (kcal/mol) | kind |
|---|---|---|---|
| C=C1CC(O)(N(C)CC(F)(F)F)C1 | 68.3 | 31.8 |  |
| CN1C(=O)CC(C)(C)C1C(F)(F)F | 80.2 | -22.6 |  |
| CC1(C)CC(=O)N(CC(F)(F)F)C1 | 85.0 | -23.7 |  |
| C[C@H]1CC(=O)N(C)[C@H](C(F)(F)F)C1 | 101.5 | -20.5 |  |